[1,4] hydrogen shift, calculated barrier and reaction energy (gas phase, electronic energies; closed-shell steps only; from a machine-learned potential)

(barrier, reaction energy; kcal/mol)
- CC1CN=C=C(S)C1=C=C=S → CC1C[N+]#CC([S-])=C1C=C=S: 14 ± 1, 0 ± 2
- N=C1NCSC(O)=C1O → [NH2+]=C1NCSC(O)=C1[O-]: 15 ± 1, 8 ± 1
- CN(C)C=C=CBr → C=[N+](C)[CH-]/C=C\Br: 34 ± 1, 8 ± 1
- CCN1NC(C=S)=C1Br → CC[N+]1=N/C(=C\S)[C-]1Br: 34 ± 1, 19 ± 1
- C=C=CSC → C=C[CH-][S+]=C: 43 ± 1, 17 ± 1
- COC=C=CBr → C=[O+][CH-]/C=C\Br: 44 ± 1, 26 ± 2
- C=C(S)c1ccp(C)c1 → C=C([S-])C1=C[P+](C)=CC1: 56 ± 2, 49 ± 2
- C=CCC(=O)/C=C(/C)[O-] → C=[C-]CC(=O)CC(C)=O: 60 ± 1, 49 ± 1
- C#CC(=C=N)NCC → C#C[C-](C=N)/[NH+]=C/C: 62 ± 1, -3 ± 1
- C=NC(=C)F → C#[N+][C-](C)F: 63 ± 1, 32 ± 1
- CCN1CC=C(C)C1=O → C/C=[N+]1/CCC(C)=C1[O-]: 78 ± 1, 36 ± 1
- C=C1SC[C@@]2(C)O[C@@H]12 → CC1=[S+][CH-][C@@]2(C)O[C@@H]12: 79 ± 1, 29 ± 1